Isomers by computed energy, kcal/mol (electronic energies, gas phase; best shapes found; from a machine-learned potential)

isomer,energy
CC[C@@]1(F)CO[C@H](C)O1,0.0
CC[C@H]1O[C@@H](C)O[C@H]1F,1.5 ± 0.6
C=COCC(O)(F)CC,14.7 ± 0.6
C/C=C(/F)COC(C)O,19.3 ± 0.6
C=COC(F)(CC)CO,20.4 ± 0.6

---

isomer,energy
C=CC(=O)/C=C\O,0.0
C=C/C(C=O)=C/O,4.5 ± 0.3
C/C=C1/OC1C=O,37.4 ± 0.3
C=C[C@@]12O[C@@H]1[C@H]2O,72.1 ± 0.3
C=C[C@@H]1O[C][C@H]1O,81.4 ± 0.3
C=C[C-]1[O+]=CC1O,83.5 ± 2.0

---

isomer,energy
NCCN(N)C(=O)F,0.0
NC(F)CN(N)C=O,2.1 ± 0.6
N[C@@H]1CN(N)[C@@H](F)O1,9.8 ± 0.6
N[C@H]1CO[C@H](F)N1N,11.8 ± 0.6
N=CCN(N)C(O)F,20.7 ± 0.6
CN(N)C(F)OC=N,23.4 ± 0.6
N[C@@H]1[CH-]N([NH3+])[C@@H](F)O1,81.4 ± 0.6

---

isomer,energy
C[C@]1(Br)[C@@H]2/C(=C\N)P21,0.0
C[C@@]1(Br)P[C@H]1C#CN,10.4 ± 0.6
C[C@]1(Br)[C@@H]2[C@@H]([C]N)P21,27.5 ± 0.6

---

isomer,energy
CC(=O)C1=CO[C@@](N)(O)[C@H]1N,0.0
CC(=O)[C@@H](C=O)[C@H](N)C(=N)O,5.8 ± 0.8
CC(=O)/C(=C/O)C(N)C(=N)O,6.6 ± 0.8

---

isomer,energy
CN1C=CC(=N)CCC1,0.0
C=CC/C(N)=C/C=N/C,6.1 ± 0.6
CN1C=C=C(N)CCC1,30.5 ± 0.6
C[NH+]1C=[C-]C(N)=CCC1,63.1 ± 0.6

---

isomer,energy
COC(C)CO/C=N/CN,0.0
COC1COCN(CN)C1,1.4 ± 0.7
COC(C)CO/C=N\CN,2.2 ± 0.7
C=C(CN(CN)CO)OC,4.7 ± 0.7
COC1[CH-][OH+]CN(CN)C1,84.7 ± 0.7

---

isomer,energy
CC(=S)C(=S)C(=N)CF,0.0
CC(=S)C(=S)/C(N)=C\F,3.0 ± 0.6
C=C(S)C(=S)/C(N)=C\F,7.1 ± 0.6
CC1(S)N/C(=C/F)C1=S,15.0 ± 0.6
C=C1SC1(S)/C(N)=C\F,18.3 ± 0.6

---

isomer,energy
C=NC(C=N)CC(N)=O,0.0
C=C(N)OC/N=C\C=N,33.5 ± 0.6
C=C(N)O/C=N/C1CN1,38.1 ± 0.6
C=C(N)O/C=[NH+]/[CH-]C=N,49.4 ± 0.6

---

isomer,energy
C=C1CCNC1(F)S,0.0
FC1=C(CS)CCN1,1.7 ± 0.6
C[C@@]12CCN[C@]1(F)S2,3.2 ± 0.6
C=C1CC[NH2+]C1(F)[S-],18.8 ± 0.6